Loss of acetic acid, calculated (electronic energies, gas phase; products apart; closed-shell steps only; from a machine-learned potential)

(reaction energy, barrier; kJ/mol)
CC(=O)OCC=C=O>>C=C=C=O.CC(=O)O  133 ± 1  186 ± 1
CC(=O)OC(=C=O)CCF>>CC(=O)O.O=C=C=CCF  77 ± 3  231 ± 3
C#CCC(=C=O)COC(C)=O>>C#CCC1=CC1=O.CC(=O)O  139 ± 2  237 ± 2
CC(=O)OC(C)=C=O>>C=C=C=O.CC(=O)O  87 ± 1  244 ± 1
CC(=O)OC(=C=O)CO>>CC(=O)O.O=C=C=CO  21 ± 2  260 ± 2